Easiest reactions found, calculated (electronic energies, gas phase; products apart; from a machine-learned potential)

{"reactant": "C[C@@H]1OCC[C@](Cl)(CO)S1", "reactions_kcal_mol": [{"product": "CC1OCC=C(CO)S1.Cl", "barrier": 42.7, "reaction_energy": 19.6, "error": 0.7, "type": "loss of hydrogen chloride"}, {"product": "C=C[C@](Cl)(CO)S[C@H](C)O", "barrier": 81.5, "reaction_energy": 15.8, "error": 0.7}, {"product": "CC(S)OCC/C(Cl)=C\\O", "barrier": 89.7, "reaction_energy": 22.6, "error": 2.1}, {"product": "C=O.C[C@@H]1OCC[C@@H](Cl)S1", "barrier": 97.6, "reaction_energy": 22.9, "error": 0.7, "type": "loss of formaldehyde"}]}